Easiest reactions found, calculated (electronic energies, gas phase; reactants and products apart; machine-learned potential, ±0.8 kcal/mol)

Reactant: CS/C=C/O.Nc1ccccc1
Product: CS[C@H]1[C@H]2C=C[C@H](C(N)=C2)[C@@H]1O
Barrier: 37.1 kcal/mol
Reaction energy: +1.3 kcal/mol

Reactant: CS/C=C/O.Nc1ccccc1
Product: CS[C@H](C=O)[C@H]1CC=CC=C1N
Barrier: 46.4 kcal/mol
Reaction energy: +1.1 kcal/mol

Reactant: Nc1ccccc1.O/C=C/CF
Product: Nc1ccccc1.O=CCCF
Barrier: 27.2 kcal/mol
Reaction energy: -7.5 kcal/mol

Reactant: Nc1ccccc1.O/C=C/CF
Product: NC1=CC=C[C@H]([C@@H](C=O)CF)C1
Barrier: 41.0 kcal/mol
Reaction energy: +0.8 kcal/mol

Reactant: Nc1ccccc1.O/C=C/CF
Product: NC1=CC=CC[C@H]1[C@@H](C=O)CF
Barrier: 44.3 kcal/mol
Reaction energy: +1.8 kcal/mol

Reactant: N#CC/C=C\O.Nc1ccccc1
Product: N[C@@]12C=C[C@@H](C=C1)C(C/C=C\O)=N2
Barrier: 43.9 kcal/mol
Reaction energy: +22.2 kcal/mol

Reactant: Nc1ccccc1.O/C=C\C(F)F
Product: NC1=CC=C[C@H]([C@H](C=O)C(F)F)C1
Barrier: 41.8 kcal/mol
Reaction energy: +0.9 kcal/mol

Reactant: Nc1ccccc1.O/C=C\C(F)F
Product: N[C@H]1C=CC=C[C@@H]1[C@H](C=O)C(F)F
Barrier: 54.9 kcal/mol
Reaction energy: +10.3 kcal/mol

Reactant: N/C=C\O.Nc1ccccc1
Product: NC1=C[C@H]2C=C[C@@H]1[C@@H](N)[C@H]2O
Barrier: 38.7 kcal/mol
Reaction energy: +2.2 kcal/mol

Reactant: N/C=C\O.Nc1ccccc1
Product: NC1=CC=C[C@H]([C@@H](N)C=O)C1
Barrier: 38.8 kcal/mol
Reaction energy: +1.2 kcal/mol

Reactant: N/C=C\O.Nc1ccccc1
Product: NC1=C[C@H]2C=C[C@@H]1[C@@H](O)[C@H]2N
Barrier: 40.3 kcal/mol
Reaction energy: +3.1 kcal/mol

Reactant: N/C=C\O.Nc1ccccc1
Product: N=C[C@H](O)[C@H]1C=CC=C(N)C1
Barrier: 45.2 kcal/mol
Reaction energy: +3.6 kcal/mol

Reactant: N/C=C\O.Nc1ccccc1
Product: N=C1C=CC=C[C@H]1[C@H](O)CN
Barrier: 46.5 kcal/mol
Reaction energy: +5.5 kcal/mol

Reactant: N/C=C\O.Nc1ccccc1
Product: N/C=C\OC1C=CC=C(N)C1
Barrier: 62.9 kcal/mol
Reaction energy: +15.6 kcal/mol

Reactant: NC(=O)/C=C/O.Nc1ccccc1
Product: NC(=O)[C@H](C=O)[C@@H]1C=C(N)C=CC1
Barrier: 36.5 kcal/mol
Reaction energy: +4.2 kcal/mol

Reactant: NC(=O)/C=C/O.Nc1ccccc1
Product: NC(=O)[C@H](C=O)[C@H]1CC=CC=C1N
Barrier: 40.7 kcal/mol
Reaction energy: +1.2 kcal/mol